Computed reactions, easiest found (gas phase, electronic energies; relative to separate molecules; ±0.6 kcal/mol)

C=C1CCN1Cl.C=NP
→ C=N[PH2](Cl)N1CCC1=C: barrier 23.7 kcal/mol   ΔE = -47.9 kcal/mol
→ CC1(CN=P)CCN1Cl: barrier 24.8 kcal/mol   ΔE = -28.5 kcal/mol  (addition)